Lowest calculated barriers found (gas phase, electronic energies; products apart; closed-shell steps only; machine-learned potential)

From CC1=COC(C)=C(C)C1

| product | reaction energy (eV) | barrier (eV) |
|---|---|---|
| C=C(C)C=O.CC#CC | 1.80 ± 0.02 | 3.12 ± 0.02 |
| CC1=C[C@H](C)[C@]2(C)O[C@H]12 | 0.52 ± 0.02 | 3.48 ± 0.02 |
| C=C1OC[C@]2(C)C[C@]12C | 0.52 ± 0.02 | 3.61 ± 0.02 |
| C=C=C(C)C/C(C)=C\O | 1.34 ± 0.02 | 3.65 ± 0.02 |

From C=C1CC(=O)C1=O

| product | reaction energy (eV) | barrier (eV) |
|---|---|---|
| CC1=CC(=O)C1=O | -0.44 ± 0.01 | 2.83 ± 0.02 |

From C=NC(N)(N=O)OCC

| product | reaction energy (eV) | barrier (eV) |
|---|---|---|
| C=N/C(N)=N/O.CC=O | -0.60 ± 0.03 | 1.66 ± 0.03 |
| C=NC(=N)N=O.CCO | 0.95 ± 0.03 | 2.55 ± 0.03 |
| C=N.CCOC(=N)N=O | 0.69 ± 0.09 | 2.77 ± 0.03 |
| C=NC1(OCC)NN1O | 0.93 ± 0.03 | 2.81 ± 0.09 |
| C=C.C=NC(N)(O)N=O | 0.71 ± 0.03 | 3.03 ± 0.03 |